Isomers, calculated energies in eV (gas phase, electronic energies; best shapes found)

CC(=O)CC(O)(F)CO  0.00
CC(=O)C(F)(CO)CO  0.58 ± 0.03
C[C@@]1(O)OC[C@]1(F)CO  1.12 ± 0.03
C=C(O)C(F)(CO)CO  1.16 ± 0.03

C/N=N/[C@@H]1CN=NS[C@H]1C  0.00
C=NN[C@@H]1CN=NS[C@H]1C  0.06 ± 0.03
CN/N=C1\CN=NSC1C  0.07 ± 0.03
C=CC(CNN=S)/N=N/C  0.87 ± 0.03

S=C(Cl)C1CCC=N1  0.00
ClC1=CCCC=NS1  0.49 ± 0.02
ClC12CCC=CN1S2  0.80 ± 0.03
C=CN=S=C(Cl)C=C  2.04 ± 0.02
ClC1[C-]2CCC=N[S+]21  2.72 ± 0.02

COC1=CC=CCC1  0.00
COC1=CCC=CC1  0.04 ± 0.01
COC1=CCCC=C1  0.08 ± 0.01
COC1=CC[C@@H]2C[C@H]12  0.57 ± 0.01
C=C/C=C(\C=C)OC  0.85 ± 0.01

C=COC(=O)C(=O)C#CC  0.00
C[C@@H]1C#CC(=O)O[C@H]1C=O  1.03 ± 0.02
CC#CC(=C=O)OCC=O  1.19 ± 0.02
CC1=C=C2OCC1OC2=O  1.59 ± 0.02

O=C(F)CC1CS1  0.00
O=C(F)CCC=S  0.03 ± 0.02
C=CCSC(=O)F  0.14 ± 0.02
O=C(F)SC1CC1  0.40 ± 0.02
C=CCOC(F)=S  0.95 ± 0.02
FC(=S)OC1CC1  1.24 ± 0.02
O=C(SF)C1CC1  1.26 ± 0.02